Calculated reaction energies (gas phase, no zero-point energy; relative to separate molecules; closed-shell steps only; ±1 kcal/mol)

Reactions of N=C1COCO1.N=C=NC(=O)N1OO1

| product | reaction energy (kcal/mol) | kind |
|---|---|---|
| N=C1COC(C(=N)/N=C(\O)N2OO2)O1 | -22.6 | addition |